Calculated reaction energies (gas phase, electronic energies; products apart; ±0.6 kcal/mol)

product, reaction energy (kcal/mol)

**BrC1CCCCCO1**
Br.C1=COCCCC1	22.5
C=CCCCC(O)Br	10.4
OCCCC/C=C/Br	16.2
OCCCC/C=C\Br	15.7

**CC1=C[C@@H](N)[C@@]1(C)[C@H](C)N**
CC(/C=C/N)=C(\C)C(C)N	-8.4
C=C(C)[C@@](C)(C=N)[C@H](C)N	-6.1